Easiest reactions found, calculated (gas phase, electronic energies; reactants and products apart; ±0.7 kcal/mol)

From C#CC#CSC.C=CCON=S
1. C=CCON1C=C=C=C(SC)S1; activation energy 17.4 kcal/mol   ΔE -4.9 kcal/mol  ([4+2] cycloaddition)
2. CSC1=C=C=CC(CON=S)C1; activation energy 32.3 kcal/mol   ΔE -10.1 kcal/mol  ([4+2] cycloaddition)

From C[C@@H]1CC[C@@](F)(S)[C@H](C)N1
1. C[C@@H]1CCC(=S)[C@H](C)N1.F; activation energy 44.0 kcal/mol   ΔE 12.9 kcal/mol  (loss of hydrogen fluoride)
2. CCNC(C)CCC(F)=S; activation energy 73.3 kcal/mol   ΔE 19.4 kcal/mol
3. CC1=C(F)CCC(C)N1.S; activation energy 77.2 kcal/mol   ΔE 19.4 kcal/mol  (loss of hydrogen sulfide)
4. CC[C@@H](C)N[C@@H](C)C(F)=S; activation energy 81.1 kcal/mol   ΔE 19.1 kcal/mol
5. C.C[C@@H]1N=CCC[C@@]1(F)S; activation energy 109.8 kcal/mol   ΔE 17.7 kcal/mol  (loss of methane)